Isomers by computed energy, kJ/mol (gas phase, no zero-point energy; best shapes found)

isomer,energy
O=CCN=C=NN=C(F)F,0
FC(F)=N/N=C1\OC2CN12,108 ± 3
FC1(F)N=N[C@@]12O[C@@H]1CN12,171 ± 3

isomer,energy
CC(=O)NC(=O)S,0
CC(=O)NC(O)=S,1 ± 2
C/C(O)=N\C(=O)S,45 ± 2
CC(=O)/N=C(/O)S,56 ± 2

isomer,energy
CC[Si](C)(O)NSSC=N,0
CC[Si](C)(O)N(C=[NH2+])S[S-],8 ± 3
CC[Si@@](C)(O)N1SS[C@@H]1N,82 ± 3

isomer,energy
C=C/C=N/OC1=C(C)CCC1,0
C=C/C=N/O[C@@]12CC[C@@H]1[C@@H]2C,132 ± 3
C=C/C=N/O[C@@H]1[C@H]2CC[C@]21C,137 ± 3

isomer,energy
C=CN(C)CC(=O)F,0
C=CN(C)C(=O)CF,2 ± 2
CC1(CF)N=CCO1,8 ± 2
C/N=C/CC(=O)CF,31 ± 2
C=CN(C)/C(O)=C\F,110 ± 2
C/C=[N+](C)\C([O-])=C/F,161 ± 2
C/C=[N+](C)\C([O-])=C\F,168 ± 2
C/C=[N+](C)/C([O-])=C/F,170 ± 2
C=C[NH+](C)/C([O-])=C/F,207 ± 2

isomer,energy
O=N[C@@]1(C=S)CO[C@@H](O)C1,0
O=CCC(C=S)(CO)N=O,37 ± 3
O=NC(C=S)(/C=C\O)CO,69 ± 3
[O-]N[C@@]1(C#[S+])CO[C@@H](O)C1,125 ± 9